Easiest reactions found, calculated (electronic energies, gas phase; reactants and products apart; closed-shell steps only)

C[C@]12S[C@H](C[C@]1(O)[SiH3])[C@H]2F

| product | reaction energy (kcal/mol) | barrier (kcal/mol) |
|---|---|---|
| C=C1[C@H](F)[C@H](S)C[C@]1(O)[SiH3] | -3.7 ± 0.7 | 50.8 ± 2.2 |
| CC(=S)C(O)([SiH3])C/C=C/F | 7.2 ± 0.7 | 54.9 ± 2.1 |
| C[C@]12S[C@H](C=C1[SiH3])[C@H]2F.O | 17.8 ± 0.7 | 69.2 ± 0.7 |
| C[C@H]1S[C@@](C)(C(=O)[SiH3])[C@@H]1F | -5.1 ± 0.7 | 81.2 ± 0.7 |
| C[C@H]1S[C@H](CC(=O)[SiH3])[C@H]1F | -1.6 ± 0.7 | 84.8 ± 0.7 |


CC1CCC(F)(F)N1

| product | reaction energy (kcal/mol) | barrier (kcal/mol) |
|---|---|---|
| CC1CCC(F)=N1.F | 14.9 ± 0.6 | 47.3 ± 0.6 |
| CC1CC=C(F)N1.F | 27.3 ± 0.6 | 48.5 ± 0.6 |
| C=CCCC(N)(F)F | 12.8 ± 0.6 | 79.4 ± 0.6 |
| C[C@H]1C[C@@H](F)[C@@H](F)N1 | 11.8 ± 0.6 | 90.2 ± 0.6 |
| C/C=C\CC(N)(F)F | 10.9 ± 0.6 | 92.5 ± 0.6 |
| C/C=N/C(F)(F)CC | 12.0 ± 0.6 | 105.5 ± 0.6 |
| FC1(F)CCCCN1 | -2.5 ± 0.6 | 108.2 ± 0.6 |


CO[C@H](C)[C@@H](O)[SiH3]

| product | reaction energy (kcal/mol) | barrier (kcal/mol) |
|---|---|---|
| C/C=C/O.CO[SiH3] | -10.6 ± 0.5 | 34.3 ± 0.5 |
| C=CC(O)[SiH3].CO | 19.6 ± 0.5 | 67.7 ± 0.5 |
| CO/C(C)=C\[SiH3].O | 4.0 ± 0.5 | 71.4 ± 0.5 |
| CO[C@@H]([SiH3])[C@@H](C)O | -0.2 ± 0.5 | 86.9 ± 0.5 |
| CC(CO)OC[SiH3] | 0.9 ± 0.5 | 93.2 ± 0.5 |
| CCOC.O=C[SiH3] | 22.2 ± 0.5 | 101.6 ± 0.5 |


C#CO[C@H]1N2C[C@]12C

| product | reaction energy (kcal/mol) | barrier (kcal/mol) |
|---|---|---|
| C#CO/C=C(\C)N=C | -20.3 ± 0.6 | 35.7 ± 0.6 |
| C#CO/C=N\C(=C)C | -28.8 ± 0.6 | 41.2 ± 0.6 |
| CC1(C=C=O)C=NC1 | -57.0 ± 0.6 | 44.1 ± 0.6 |
| C#COC1=NCC1C | -24.6 ± 0.6 | 59.8 ± 2.1 |
| C#CO[C@H]1N=C[C@@H]1C | -18.5 ± 0.6 | 61.6 ± 2.1 |
| C#COC1NCC1=C | -13.4 ± 0.6 | 69.3 ± 0.6 |


CCC/C(C)=C(/C)N

| product | reaction energy (kcal/mol) | barrier (kcal/mol) |
|---|---|---|
| CCCC(C)C(C)=N | -3.4 ± 0.6 | 67.8 ± 0.6 |
| C=C(C)C(C)=N.CC | 15.3 ± 0.6 | 69.6 ± 0.6 |
| [CH2-]/C([NH3+])=C(\C)CCC | 64.1 ± 0.6 | 76.0 ± 0.6 |


CO[C@]1(C)CN(C)[C@@H]1C

| product | reaction energy (kcal/mol) | barrier (kcal/mol) |
|---|---|---|
| C/C=C(/C)OC.C=NC | 14.4 ± 0.6 | 64.7 ± 2.1 |
| C=C1CN(C)C1C.CO | 20.6 ± 0.6 | 69.7 ± 0.6 |
| CCC(C)(/C=N/C)OC | -12.0 ± 0.6 | 72.0 ± 2.1 |


N=C=C1COC1.O=C=CC(O)Cl

| product | reaction energy (kcal/mol) | barrier (kcal/mol) |
|---|---|---|
| C=C1CO/C(=C/C(O)Cl)OC1=N | -56.6 ± 0.8 | 36.7 ± 0.8 |
| NC(OC(Cl)C=C=O)=C1COC1 | -24.9 ± 0.8 | 38.2 ± 0.8 |


C=CP(/C=N\NC)OC

| product | reaction energy (kcal/mol) | barrier (kcal/mol) |
|---|---|---|
| C/N=N/[C@H]1[C@@H](C)P1OC | -2.1 ± 0.6 | 37.1 ± 0.6 |
| C=C/P=C/N=N/C.CO | 32.3 ± 0.6 | 38.7 ± 0.7 |
| C/C=P/C=N\NC.C=O | 26.0 ± 0.6 | 54.4 ± 0.6 |
| C#N.CNC/C=P/OC | -3.6 ± 0.6 | 55.7 ± 0.6 |
| C=C/P=C/NNC.C=O | 33.0 ± 0.6 | 68.0 ± 0.7 |